Calculated reaction path (electronic energies, gas phase; ±0.03 eV)

NC1(F)C=CCC1 → F.N=C1C=CCC1 (loss of hydrogen fluoride)

15
reactant, positions in Å
N 0.71 -1.24 -1.44
C 0.52 -0.56 -0.22
F 1.29 -1.19 0.81
C 0.94 0.88 -0.24
C 0.07 1.63 0.43
C -1.07 0.83 0.98
C -0.93 -0.52 0.26
H 1.69 -1.28 -1.69
H 0.37 -2.20 -1.38
H 1.86 1.21 -0.70
H 0.18 2.70 0.59
H -2.04 1.29 0.79
H -0.97 0.72 2.06
H -1.15 -1.38 0.88
H -1.57 -0.54 -0.62

15
transition state, 1.55 eV above the reactant
N 0.89 -1.36 -1.21
C 0.35 -0.37 -0.55
F 0.87 -1.86 1.13
C 0.87 0.96 -0.45
C 0.09 1.67 0.39
C -1.06 0.86 0.91
C -1.02 -0.41 0.05
H 1.83 -1.23 -1.53
H 0.75 -2.22 -0.66
H 1.80 1.29 -0.90
H 0.29 2.68 0.70
H -2.00 1.40 0.85
H -0.87 0.61 1.96
H -1.16 -1.33 0.60
H -1.73 -0.33 -0.77

15
product, -0.15 eV relative to the reactant
N 1.02 -1.25 -1.01
C 0.51 -0.25 -0.41
F -0.28 -3.46 -0.63
C 0.97 1.14 -0.37
C 0.16 1.88 0.39
C -0.96 1.08 0.99
C -0.75 -0.34 0.42
H 1.87 -1.01 -1.51
H 0.26 -2.70 -0.83
H 1.85 1.49 -0.89
H 0.29 2.94 0.59
H -1.93 1.49 0.71
H -0.92 1.10 2.07
H -0.62 -1.09 1.20
H -1.57 -0.67 -0.21

Changing bonds at start, saddle and product (Å; atoms numbered as listed): N1–H9 1.01, 1.03, 1.65; C2–F3 1.43, 2.30, 3.32; F3–H9 2.58, 1.83, 0.95


CC1(OC/N=C(/N)O)CCC1 → C=NC(N)=O.CC1(O)CCC1

25
reactant, positions in Å
C -1.31 1.61 -0.49
C -0.99 0.14 -0.28
O 0.40 -0.08 -0.09
C 0.93 0.48 1.12
N 2.24 -0.02 1.40
C 3.09 -0.07 0.46
N 4.41 -0.34 0.71
O 2.88 0.15 -0.85
C -1.56 -0.75 -1.39
C -2.78 -1.03 -0.47
C -1.93 -0.56 0.73
H -0.72 2.01 -1.31
H -1.11 2.20 0.41
H -2.37 1.73 -0.73
H 0.26 0.22 1.94
H 0.96 1.58 1.03
H 4.91 -0.78 -0.04
H 4.59 -0.70 1.63
H 1.91 0.15 -0.98
H -1.74 -0.29 -2.36
H -0.94 -1.64 -1.51
H -3.61 -0.36 -0.68
H -3.15 -2.05 -0.44
H -1.41 -1.39 1.21
H -2.41 0.06 1.48

25
transition state, 0.86 eV above the reactant
C -1.03 1.46 -0.54
C -0.95 -0.03 -0.26
O 0.34 -0.44 0.19
C 1.10 0.31 1.57
N 2.38 -0.10 1.57
C 3.02 0.17 0.42
N 4.38 0.16 0.46
O 2.44 0.38 -0.69
C -1.49 -0.89 -1.41
C -2.84 -0.97 -0.67
C -2.10 -0.55 0.63
H -0.24 1.75 -1.24
H -0.93 2.05 0.37
H -1.99 1.69 -0.99
H 0.48 -0.07 2.37
H 0.89 1.34 1.29
H 4.85 0.03 -0.41
H 4.80 -0.21 1.29
H 1.14 -0.10 -0.42
H -1.47 -0.45 -2.41
H -0.98 -1.86 -1.42
H -3.54 -0.21 -1.00
H -3.34 -1.93 -0.66
H -1.77 -1.42 1.19
H -2.59 0.16 1.29

25
product, -0.01 eV relative to the reactant
C -1.17 1.37 -0.56
C -1.34 -0.11 -0.29
O -0.37 -0.57 0.63
C 2.24 0.12 2.67
N 3.36 0.07 2.07
C 3.28 0.25 0.64
N 4.51 0.43 0.13
O 2.27 0.24 -0.03
C -1.52 -0.93 -1.59
C -3.05 -0.85 -1.38
C -2.77 -0.50 0.11
H -0.18 1.57 -0.96
H -1.29 1.93 0.37
H -1.91 1.73 -1.27
H 2.24 -0.02 3.74
H 1.29 0.28 2.16
H 4.63 0.55 -0.86
H 5.31 0.39 0.74
H 0.50 -0.33 0.30
H -1.10 -0.53 -2.51
H -1.15 -1.95 -1.43
H -3.48 -0.01 -1.92
H -3.63 -1.74 -1.58
H -2.75 -1.39 0.72
H -3.38 0.26 0.58

Bond lengths, start to saddle to product (Å; atoms in order): O3–C4 1.44, 1.74, 3.39; O8–H19 0.97, 1.42, 1.88; O3–H19 1.77, 1.07, 0.97


C#CC(=C=O)C(Cl)(CC)OC → C#C/C(C=O)=C(\Cl)CC.C=O (loss of formaldehyde)

20
reactant, positions in Å
C 2.52 2.50 1.00
C 1.44 2.00 0.75
C 0.21 1.37 0.45
C -0.89 1.82 1.04
O -1.86 2.20 1.55
C 0.11 0.22 -0.53
Cl 0.59 0.83 -2.16
C -1.30 -0.34 -0.62
C -1.42 -1.56 -1.52
O 1.08 -0.75 -0.26
C 0.96 -1.36 1.02
H 3.45 2.95 1.20
H -1.63 -0.59 0.39
H -1.96 0.45 -0.98
H -2.45 -1.92 -1.53
H -0.78 -2.37 -1.17
H -1.13 -1.32 -2.54
H 0.04 -1.93 1.12
H 1.01 -0.62 1.82
H 1.81 -2.03 1.10

20
transition state, 2.26 eV above the reactant
C 2.44 2.85 0.56
C 1.49 2.13 0.45
C 0.35 1.28 0.38
C -0.24 0.94 1.63
O -0.80 1.36 2.58
C 0.10 0.39 -0.67
Cl 0.98 0.64 -2.12
C -1.28 -0.20 -0.83
C -1.37 -1.42 -1.72
O 1.01 -1.19 0.01
C 0.57 -1.52 1.18
H 3.29 3.49 0.64
H -1.66 -0.42 0.17
H -1.91 0.60 -1.22
H -2.41 -1.75 -1.78
H -0.76 -2.23 -1.34
H -1.04 -1.19 -2.73
H -0.33 -2.14 1.25
H 0.10 -0.39 1.72
H 1.31 -1.70 1.96

20
product, 0.17 eV relative to the reactant
C 2.41 2.93 0.41
C 1.47 2.19 0.23
C 0.37 1.31 0.06
C -0.07 0.53 1.25
O 0.51 0.57 2.31
C -0.24 1.11 -1.13
Cl 0.36 1.93 -2.52
C -1.37 0.17 -1.43
C -0.87 -1.18 -1.94
O -0.30 -2.50 1.51
C 0.31 -2.40 2.55
H 3.23 3.58 0.57
H -1.99 0.03 -0.55
H -2.00 0.64 -2.18
H -1.71 -1.81 -2.23
H -0.31 -1.70 -1.17
H -0.23 -1.05 -2.81
H -0.15 -2.68 3.51
H -0.94 -0.12 1.10
H 1.33 -2.01 2.59

Changing bonds at start, saddle and product (Å; atoms numbered as listed): C6–O10 1.40, 1.95, 4.47; C11–H19 1.09, 1.33, 2.98; C4–H19 3.19, 1.38, 1.10